Calculated reactions and barriers (gas phase, electronic energies; machine-learned potential, ±2 kJ/mol)

FC[N:1]1C=NN[CH2:2]1 → FC/[N:1]=C/[N-][NH+]=[CH2:2] (ring opening): broken N1–C2; barrier 145 kJ/mol   ΔE 81 kJ/mol

FCN1[CH:1]=NN[CH2:2]1 → FCN1[CH2:1]N=[NH+][CH-:2]1 (hydrogen shift): broken C2–H3; formed C1–H3; barrier 273 kJ/mol   ΔE 113 kJ/mol

FC[N:1]1CNN=[CH:2]1 → FC[NH:1]CN[N+]#[C-:2] (rearrangement): broken N1–C2, C2–H3; formed N1–H3; barrier 338 kJ/mol   ΔE 106 kJ/mol


CN(C)C1[CH2:1][O+:2]1[BH3-:3] → CN(C)C([CH3:1])[O:2][BH2:3] (rearrangement): broken C1–O2, B3–H4; formed C1–H4; barrier 180 kJ/mol   ΔE -268 kJ/mol